Calculated reaction path (gas phase, electronic energies; machine-learned potential, ±3 kJ/mol)

CN(C)CO → C=O.CNC (loss of formaldehyde)

Reactant (Å):
C 0.82 0.58 0.73
O 0.90 1.98 0.61
N 0.11 0.00 -0.39
C -1.30 0.34 -0.35
C 0.29 -1.44 -0.43
H 1.81 0.13 0.76
H 0.32 0.40 1.69
H 1.22 2.16 -0.28
H -1.78 0.00 -1.26
H -1.81 -0.12 0.51
H -1.41 1.42 -0.27
H -0.12 -1.94 0.46
H -0.22 -1.84 -1.31
H 1.35 -1.68 -0.51

Transition state (Å), 162 kJ/mol above it:
C 0.77 0.72 1.02
O 1.34 1.77 0.40
N 0.06 0.13 -0.22
C -1.40 0.22 -0.20
C 0.56 -1.16 -0.68
H 1.44 -0.06 1.42
H -0.00 0.95 1.78
H 0.65 1.11 -0.59
H -1.79 0.04 -1.20
H -1.82 -0.51 0.49
H -1.68 1.22 0.12
H 0.23 -1.96 -0.01
H 0.18 -1.36 -1.68
H 1.64 -1.12 -0.70

Product (Å), at 67 kJ/mol:
C 1.29 1.22 1.73
O 1.86 2.21 1.34
N -0.07 0.02 -0.43
C -1.52 0.09 -0.42
C 0.41 -1.27 -0.89
H 1.76 0.23 1.73
H 0.26 1.26 2.11
H 0.30 0.75 -1.03
H -1.97 -0.17 -1.38
H -1.91 -0.59 0.33
H -1.84 1.10 -0.15
H 0.13 -2.03 -0.17
H -0.01 -1.56 -1.86
H 1.49 -1.26 -0.97

Changing bonds at start, saddle and product (Å; atoms numbered as listed): C1-N3 1.44, 1.54, 2.81; O2-H8 0.96, 1.38, 3.19; N3-H8 2.43, 1.20, 1.01


N#Cc1ccc(CO)cc1 → N#CC1C=CC(=CO)C=C1 ([1,5] hydrogen shift)

Reactant (Å):
C 1.73 0.58 -1.40
O 1.45 0.07 -2.68
C 0.63 0.20 -0.45
C 0.82 0.35 0.92
C -0.18 0.03 1.82
C -1.40 -0.45 1.34
C -2.45 -0.79 2.26
N -3.30 -1.05 3.01
C -1.60 -0.61 -0.03
C -0.59 -0.29 -0.92
H 1.80 1.68 -1.43
H 2.68 0.20 -1.02
H 2.14 0.36 -3.28
H 1.77 0.72 1.29
H -0.03 0.14 2.88
H -2.55 -0.99 -0.39
H -0.73 -0.42 -1.98

Transition state (Å), 388 kJ/mol above it:
C 1.17 0.64 -1.04
O 0.81 0.87 -2.35
C 1.05 -0.66 -0.52
C 1.31 -0.67 0.92
C 0.23 -0.28 1.63
C -0.95 0.02 0.83
C -2.05 0.70 1.46
N -2.93 1.27 1.95
C -1.23 -0.94 -0.23
C -0.16 -1.34 -0.95
H 0.02 0.86 -0.20
H 1.92 1.31 -0.63
H 0.91 1.80 -2.54
H 2.31 -0.74 1.32
H 0.25 -0.08 2.69
H -2.25 -1.18 -0.50
H -0.24 -1.85 -1.90

Product (Å), at 108 kJ/mol:
C 1.98 -0.27 -1.38
O 1.87 -0.67 -2.67
C 0.89 -0.06 -0.61
C 1.04 0.36 0.77
C -0.01 0.60 1.56
C -1.44 0.46 1.08
C -2.19 -0.44 1.97
N -2.78 -1.14 2.68
C -1.54 -0.02 -0.35
C -0.47 -0.25 -1.11
H -1.93 1.43 1.16
H 2.98 -0.13 -0.99
H 2.74 -0.77 -3.05
H 2.04 0.49 1.16
H 0.13 0.90 2.59
H -2.53 -0.18 -0.73
H -0.59 -0.58 -2.13

Changing bonds at start, saddle and product (Å; atoms numbered as listed): C1-H11 1.09, 1.45, 4.96; C6-H11 4.74, 1.65, 1.10


OCc1ccc(Cl)cc1.[F-] → OCc1ccc(F)cc1.[Cl-] (substitution at carbon)

Reactant (Å):
C -1.63 1.20 -1.02
O -2.94 0.65 -0.78
C -0.55 0.43 -0.33
C -0.16 0.76 0.97
C 0.80 0.01 1.63
C 1.40 -1.06 0.99
Cl 2.49 -2.07 1.86
C 1.02 -1.42 -0.30
C 0.05 -0.66 -0.95
H -1.46 1.20 -2.10
H -1.64 2.23 -0.68
H -2.79 -0.12 -0.23
H -0.61 1.61 1.46
H 1.13 0.28 2.63
H 1.51 -2.24 -0.79
H -0.23 -0.92 -1.97
F 3.33 0.23 0.20

Transition state (Å), 4 kJ/mol above it:
C -1.67 1.18 -1.02
O -2.95 0.58 -0.74
C -0.54 0.47 -0.36
C -0.14 0.79 0.94
C 0.86 0.08 1.59
C 1.55 -0.93 0.91
Cl 2.40 -2.13 1.89
C 1.07 -1.35 -0.35
C 0.08 -0.63 -0.98
H -1.54 1.19 -2.11
H -1.71 2.22 -0.68
H -2.76 -0.17 -0.18
H -0.62 1.61 1.45
H 1.16 0.34 2.59
H 1.55 -2.19 -0.83
H -0.24 -0.92 -1.97
F 3.22 -0.05 0.44

Product (Å), at -200 kJ/mol:
C -1.90 -0.25 -0.10
O -2.12 -1.60 -0.42
C -0.43 0.12 -0.12
C 0.10 1.02 0.80
C 1.44 1.40 0.76
C 2.24 0.86 -0.23
Cl -2.23 -2.35 2.50
C 1.76 -0.05 -1.15
C 0.42 -0.41 -1.09
H -2.42 0.36 -0.84
H -2.30 -0.02 0.89
H -2.14 -2.06 0.46
H -0.54 1.41 1.59
H 1.86 2.08 1.48
H 2.42 -0.46 -1.89
H 0.01 -1.14 -1.78
F 3.55 1.21 -0.28

Changing bonds at start, saddle and product (Å; atoms numbered as listed): C6-Cl7 1.73, 1.76, 6.14; C6-F17 2.45, 1.95, 1.36